Calculated reactions, lowest barriers found (electronic energies, gas phase; relative to separate molecules; products apart, ions in contact)

NCOC(=O)Cl

| product | barrier (kJ/mol) | reaction energy (kJ/mol) |
|---|---|---|
| C=N.O=C(O)Cl | 90 ± 2 | +89 ± 2 |
| OC1(Cl)NCO1 | 285 ± 2 | +118 ± 2 |

FCOPS.N[C@H]1O[C@@]1(N)S

| product | barrier (kJ/mol) | reaction energy (kJ/mol) |
|---|---|---|
| N[C@@H](S)O[C@H](N)SPOCF | 129 ± 3 | -86 ± 3 |

N/C(O)=N\CO.O/C=N/C1CS1

| product | barrier (kJ/mol) | reaction energy (kJ/mol) |
|---|---|---|
| NC(=O)N(CO)[C@H](O)N[C@@H]1CS1 | 56 ± 4 | -98 ± 4 |

CC1=NS1.O=NC1(S)C=N1

| product | barrier (kJ/mol) | reaction energy (kJ/mol) |
|---|---|---|
| CC1(/N=C/C(S)=N\[O-])N=[S+]1 | 84 ± 9 | -126 ± 9 |

C=C(F)N(C)O.O=C(O)CBr

| product | barrier (kJ/mol) | reaction energy (kJ/mol) |
|---|---|---|
| C/C(F)=[N+](/C)[O-].O=C(O)CBr | 32 ± 3 | -10 ± 3 |
| C=C(F)N(C)OC(=O)CBr.O | 180 ± 3 | +3 ± 3 |
| CN(O)C(F)COC(=O)CBr | 183 ± 3 | -75 ± 3 |
| CN(O)C(F)CO/C(O)=C\Br | 246 ± 3 | +46 ± 3 |
| C/[N+](O)=C(\F)CCC(=O)O.[Br-] | 252 ± 9 | +9 ± 3 |
| C=C(F)N(O)CC(O)(O)CBr | 335 ± 3 | -21 ± 3 |

C[C@]1(Cl)[C@@H]2CN21.N/C=C\C=C=O

| product | barrier (kJ/mol) | reaction energy (kJ/mol) |
|---|---|---|
| C=N[C@@](C)(Cl)[C@@H]1O/C1=C/C=C\N | 168 ± 4 | -88 ± 4 |